Lowest calculated barriers found (electronic energies, gas phase; reactants and products apart; closed-shell steps only)

Start: CC(CO)SCCC=N
→ C=C(C)SCCC=N.O: Ea = 71.8 ± 0.6 kcal/mol, energy change +9.9 ± 0.6 kcal/mol
→ CC(O)CSCCC=N: Ea = 77.1 ± 0.6 kcal/mol, energy change -2.6 ± 0.6 kcal/mol
→ CCC=O.N=CCCS: Ea = 81.0 ± 0.6 kcal/mol, energy change +11.3 ± 0.6 kcal/mol
→ C=O.CCSCCC=N: Ea = 96.9 ± 0.6 kcal/mol, energy change +19.7 ± 0.6 kcal/mol
→ C#N.CCSC(C)CO: Ea = 102.3 ± 0.7 kcal/mol, energy change +7.1 ± 0.6 kcal/mol

Start: C=NC(N)C=O
→ C/N=C/N.[C-]#[O+]: Ea = 41.0 ± 0.4 kcal/mol, energy change -10.7 ± 0.4 kcal/mol
→ C#N.N/C=C\O: Ea = 45.4 ± 0.4 kcal/mol, energy change +8.7 ± 0.4 kcal/mol
→ C#N.N/C=C/O: Ea = 46.9 ± 0.4 kcal/mol, energy change +13.6 ± 0.4 kcal/mol
→ NC1=NCOC1: Ea = 47.7 ± 0.4 kcal/mol, energy change -16.4 ± 0.4 kcal/mol
→ NC1C=NCO1: Ea = 58.9 ± 0.4 kcal/mol, energy change -10.2 ± 0.4 kcal/mol
→ C=N[C@@H]1N[C@@H]1O: Ea = 65.5 ± 0.4 kcal/mol, energy change +18.7 ± 0.4 kcal/mol

Start: CN(SC(=S)Cl)SC1=NC1
→ C[N+]([S-])(CC#N)SC(=S)Cl: Ea = 38.0 ± 0.8 kcal/mol, energy change -9.5 ± 0.7 kcal/mol
→ C=NSC1=NC1.S=C(S)Cl: Ea = 43.1 ± 0.7 kcal/mol, energy change +12.6 ± 0.7 kcal/mol
→ C=NSC(=S)Cl.S=C1CN1: Ea = 49.5 ± 0.8 kcal/mol, energy change +11.1 ± 0.7 kcal/mol
→ [C-]#[N+]CSN(C)SC(=S)Cl: Ea = 51.5 ± 0.7 kcal/mol, energy change -12.2 ± 0.7 kcal/mol
→ CN1SC(=N)[C@@H]2S[C@]2(Cl)S1: Ea = 63.5 ± 0.7 kcal/mol, energy change -30.2 ± 0.7 kcal/mol

Start: COCC(S)=C=C=O
→ COCC(=S)C=C=O: Ea = 27.7 ± 0.6 kcal/mol, energy change -20.1 ± 0.6 kcal/mol
→ C=C(S)C=C=O.C=O: Ea = 47.6 ± 2.1 kcal/mol, energy change -1.0 ± 0.6 kcal/mol
→ COCC(=S)C#CO: Ea = 47.7 ± 0.6 kcal/mol, energy change +19.4 ± 0.6 kcal/mol
→ CSC(=C=C=O)CO: Ea = 64.2 ± 0.6 kcal/mol, energy change -12.1 ± 0.6 kcal/mol

Start: C[C@@]12CC[C@@H](C1)[C@@H](N)C2
→ C[C@@]12C=C[C@@H](CC1)C2.N: Ea = 71.4 ± 0.7 kcal/mol, energy change +20.3 ± 0.6 kcal/mol
→ CC1(CC=N)CCCC1: Ea = 95.9 ± 0.6 kcal/mol, energy change +11.1 ± 0.6 kcal/mol
→ CC1(C)CCC(C=N)C1: Ea = 96.7 ± 0.6 kcal/mol, energy change +8.8 ± 0.6 kcal/mol
→ C=C1C[C@H](CC)[C@@H](N)C1: Ea = 106.7 ± 0.6 kcal/mol, energy change +13.8 ± 0.6 kcal/mol
→ CC1(/C=C/N)CCCC1: Ea = 118.1 ± 0.6 kcal/mol, energy change +13.0 ± 0.6 kcal/mol

Start: C=C(O)[C@@H]1N=NC[C@@]1(Cl)NC
→ C=C(O)C1N=NC/C1=N/C.Cl: Ea = 21.8 ± 0.8 kcal/mol, energy change +13.5 ± 0.8 kcal/mol
→ C=C=O.CNC1(Cl)C=NNC1: Ea = 52.2 ± 0.8 kcal/mol, energy change +12.8 ± 0.8 kcal/mol
→ C=C(O)[C-]1[NH+]=NCC1(Cl)NC: Ea = 64.0 ± 0.8 kcal/mol, energy change +8.6 ± 0.8 kcal/mol
→ CN[C@]1(Cl)C=NN2C[C@H](O)[C@H]21: Ea = 73.8 ± 0.8 kcal/mol, energy change +7.4 ± 0.8 kcal/mol

Start: O/N=C\N1C=COC1
→ [O-]N/C=[N+]1\C=COC1: Ea = 56.3 ± 0.6 kcal/mol, energy change +12.3 ± 0.6 kcal/mol
→ C1=NOC2COCN12: Ea = 59.0 ± 0.6 kcal/mol, energy change -13.8 ± 0.6 kcal/mol
→ N=C(O)N1C=COC1: Ea = 91.3 ± 0.7 kcal/mol, energy change -43.5 ± 0.6 kcal/mol

Start: O=C=c1c(F)co/c1=C/CO
→ O=C1OCCc2occ(F)c21: Ea = 28.1 ± 0.8 kcal/mol, energy change -44.7 ± 0.8 kcal/mol
→ O=C1OCC=C2OC=C(F)C12: Ea = 44.6 ± 0.8 kcal/mol, energy change -24.4 ± 0.8 kcal/mol
→ O=C1c2c(F)coc2CC1O: Ea = 69.7 ± 0.9 kcal/mol, energy change -33.5 ± 0.8 kcal/mol
→ C=C=c1occ(F)c1=C=O.O: Ea = 78.4 ± 0.8 kcal/mol, energy change +29.6 ± 0.8 kcal/mol

Start: CS/C=C(\C)O.OC=C=CS
→ CS[C@@H](C(C)=O)[C@H](O)/C=C\S: Ea = 18.9 ± 0.8 kcal/mol, energy change -46.9 ± 0.8 kcal/mol
→ CSC1/C(=C/O)[CH-][SH+]C1(C)O: Ea = 23.3 ± 0.8 kcal/mol, energy change +0.9 ± 0.8 kcal/mol
→ CS/C=C(\C)OC(O)/C=C\S: Ea = 38.8 ± 0.8 kcal/mol, energy change -30.8 ± 0.8 kcal/mol

Start: C=C(S)N=C=CO
→ C=C([S-])[N+]#CCO: Ea = 22.2 ± 0.5 kcal/mol, energy change +13.3 ± 0.5 kcal/mol
→ C=C([S-])/N=C/C=[OH+]: Ea = 27.0 ± 0.5 kcal/mol, energy change +14.2 ± 2.1 kcal/mol
→ O/C=C1\CC(S)=N1: Ea = 31.0 ± 0.5 kcal/mol, energy change -12.4 ± 0.5 kcal/mol
→ OC1[C]N=C(S)C1: Ea = 37.2 ± 0.5 kcal/mol, energy change +22.5 ± 2.1 kcal/mol
→ CC1(S)N=C1C=O: Ea = 42.8 ± 0.5 kcal/mol, energy change -3.1 ± 0.5 kcal/mol
→ C#CS.N#CCO: Ea = 48.4 ± 0.5 kcal/mol, energy change +9.2 ± 0.5 kcal/mol
→ C/C(S)=N\C#CO: Ea = 51.8 ± 0.5 kcal/mol, energy change +4.7 ± 0.5 kcal/mol

Start: CCC#CCC(C)C1CC1
→ C=CCC(C)CC#CCC: Ea = 73.6 ± 2.0 kcal/mol, energy change -5.8 ± 0.4 kcal/mol
→ C#CCC(C)C1CC1.C=C: Ea = 116.2 ± 0.4 kcal/mol, energy change +29.5 ± 0.4 kcal/mol

Start: NCOCN([SiH2]N)C1CC1
→ NCOC/N=C/CC[SiH2]N: Ea = 60.4 ± 0.7 kcal/mol, energy change +7.2 ± 0.7 kcal/mol
→ C=CCN(COCN)[SiH2]N: Ea = 68.0 ± 0.7 kcal/mol, energy change -4.2 ± 0.7 kcal/mol
→ NCOC[NH+]([SiH2]N)C1[CH-]C1: Ea = 79.9 ± 0.7 kcal/mol, energy change +68.7 ± 0.8 kcal/mol